Easiest reactions found, calculated (gas phase, no zero-point energy; relative to separate molecules; machine-learned potential, ±0.8 kcal/mol)

{"reactant": "C=CC1=CC1O.CC1=CC(N)C1", "reactions_kcal_mol": [{"product": "C[C@@]12CC=C3[C@@H]([C@@H]1[C@@H](N)C2)[C@H]3O", "barrier": 26.3, "reaction_energy": -46.2, "type": "[4+2] cycloaddition"}]}